Loss of hydrogen sulfide: 6 computed examples (gas phase, electronic energies; closed-shell steps only)

barrier in eV
C/C=N/C(P)(S)CC | C/C=N/C(=P)CC.S | 1.99 ± 0.03
CC/C(=C/N)N(S)S | CC/C(C=N)=N\S.S | 0.93 ± 0.09
OCN(O)C(O)C(O)(S)S | OCN(O)C(O)C(O)=S.S | 1.63 ± 0.03
C[C@@H]1[C@@H]([SiH3])[C@]1(C)S | C=C1[C@H](C)[C@H]1[SiH3].S | 3.41 ± 0.02
C=C(C)C(S)(S)CC | C=C(C)C(=S)CC.S | 1.92 ± 0.03
CC(C)C(C)(S)PN | C=C(PN)C(C)C.S | 2.47 ± 0.02